Partners for C/C=C/C=O: lowest calculated barriers found (gas phase, electronic energies; relative to separate molecules)

isoprene: CC1=CC[C@H](C=O)[C@@H](C)C1, barrier 79 ± 2 kJ/mol, ΔE -166 ± 2 kJ/mol
ammonia: CC(N)/C=C\O, barrier 81 ± 2 kJ/mol, ΔE -35 ± 2 kJ/mol
pyrrole: C[C@H]1[C@H](C=O)[C@@H]2C=C[C@H]1N2, barrier 99 ± 3 kJ/mol, ΔE -2 ± 3 kJ/mol
1,3-butadiene: C[C@H]1CC=CC[C@@H]1C=O, barrier 91 ± 2 kJ/mol, ΔE -164 ± 2 kJ/mol
cyclopentadiene: C[C@H]1[C@H](C=O)[C@H]2C=C[C@@H]1C2, barrier 71 ± 2 kJ/mol, ΔE -101 ± 2 kJ/mol
dimethylborane: CCC(C=O)B(C)C, barrier 11 ± 2 kJ/mol, ΔE -122 ± 2 kJ/mol
ethanol: C/C=C/C(O)OCC, barrier 146 ± 1 kJ/mol, ΔE -41 ± 1 kJ/mol
hydrazine: CC(/C=C\O)NN, barrier 49 ± 2 kJ/mol, ΔE -50 ± 2 kJ/mol
methanol: COC(C)/C=C\O, barrier 92 ± 1 kJ/mol, ΔE -33 ± 1 kJ/mol